Computed reactions, easiest found (gas phase, no zero-point energy; products apart; ±0.8 kcal/mol)

CCCC(=S)C1=CCCBC1

| product | reaction energy (kcal/mol) | barrier (kcal/mol) |
|---|---|---|
| C=C.C=C(S)C1=CCCBC1 | 31.0 | 54.1 |
| C[C@@H]1CC(=S)[C@H]2CBCC[C@H]12 | -12.3 | 86.0 |